Computed activation energies (gas phase, electronic energies; relative to separate molecules)

Reactions of CS.NC(=O)c1ccccn1

| product | barrier (eV) |
|---|---|
| CSC1C=CCC(C(N)=O)=N1 | 1.85 ± 0.04 |
| CSC1(C(N)=O)C=CCC=N1 | 1.90 ± 0.04 |
| CSC1C=C(C(N)=O)N=CC1 | 2.51 ± 0.09 |
| CS[C@@H]1C=CC=N[C@H]1C(N)=O | 2.66 ± 0.03 |
| NC(=O)C1=NC(CS)C=CC1 | 3.08 ± 0.03 |

---

Reactions of CS.O=[N+]([O-])c1ccccn1

| product | barrier (eV) |
|---|---|
| C[S-].O=[N+](O)c1ccccn1 | 1.67 ± 0.09 |
| CS[N+]([O-])(O)c1ccccn1 | 1.80 ± 0.09 |
| C[SH]=O.O=Nc1ccccn1 | 2.40 ± 0.04 |
| CON(OS)c1ccccn1 | 3.34 ± 0.09 |
| CO[N+](=O)c1ccccn1.[SH-] | 3.46 ± 0.09 |

---

Reactions of C=C(C)c1ccccn1.CO

| product | barrier (eV) |
|---|---|
| COC(C)(C)c1ccccn1 | 2.22 ± 0.03 |
| COCC(C)c1ccccn1 | 2.39 ± 0.03 |
| C=C(C)C1=NC(CO)C=CC1 | 2.88 ± 0.03 |
| C=C(C)C1(CO)C=CCC=N1 | 2.93 ± 0.04 |